Calculated relative energies of isomers, eV (gas phase, electronic energies; best shapes found)

| isomer | energy |
|---|---|
| CC(=S)C(=C=O)CC=N | 0.00 |
| O=C1CC2=C1CCNS2 | 0.02 ± 0.03 |
| C=C1SNCCC1=C=O | 0.26 ± 0.03 |
| CC12SN1CCC2=C=O | 0.38 ± 0.03 |
| C=CC(=C=O)C(=C)SN | 0.76 ± 0.03 |
| C#CSNCCC#CO | 3.11 ± 0.03 |

| isomer | energy |
|---|---|
| C/C=C(\C=O)CN | 0.00 |
| C=C/C(=C/O)CN | 0.29 ± 0.02 |
| CCC1(C=O)CN1 | 0.40 ± 0.02 |
| C=C/C(=C\O)CN | 0.41 ± 0.02 |
| CC1OC=C1CN | 1.08 ± 0.02 |

| isomer | energy |
|---|---|
| O=C=C1CCNCS1 | 0.00 |
| O=C[C@@]12C[C@@H]1NCS2 | 0.22 ± 0.02 |
| C=NCCC1SC1=O | 0.50 ± 0.02 |
| C=NCCC(=S)C=O | 0.57 ± 0.02 |
| C=NCCC(S)=C=O | 0.66 ± 0.02 |
| C=NCSC(C)=C=O | 0.70 ± 0.02 |

| isomer | energy |
|---|---|
| C=C([O-])CC(=O)CO | 0.00 |
| O=C1COCC([O-])C1 | 1.02 ± 0.01 |
| O=C1COC(C[O-])C1 | 1.27 ± 0.01 |
| O=C(/C=C/C[O-])CO | 1.30 ± 0.02 |
| O=C(C[O-])CC1CO1 | 1.95 ± 0.01 |
| [O-][C@@]12COCO[C@@H]1C2 | 2.18 ± 0.01 |
| O=C(CO)C[C-]1CO1 | 2.77 ± 0.01 |

| isomer | energy |
|---|---|
| CBC(=O)NCS(C)=O | 0.00 |
| C[BH2-]N(C#[O+])CS(C)=O | 0.53 ± 0.03 |
| C=[S+]CN([BH2-]C)C(=O)O | 0.71 ± 0.03 |
| C[BH2-]N(C#[O+])[CH-][S+](C)O | 1.65 ± 0.03 |
| [CH2-][S+](O)CN([BH2-]C)C#[O+] | 1.77 ± 0.03 |

| isomer | energy |
|---|---|
| CCS/C=C\C(C)=S | 0.00 |
| CCS/C=C/C(C)=S | 0.01 ± 0.03 |
| CCSC1C=C(C)S1 | 0.27 ± 0.03 |